Isomers by computed energy, eV (electronic energies, gas phase; best shapes found; machine-learned potential, ±0.03 eV)

CC[Si](C)(Cl)CC < CC[SiH](Cl)C(C)C < CC[Si@H](C)[C@H](C)Cl
0.00, 0.54, 1.78

C=NC(Cl)=C=C1COC1 < C=NC1=C2CC2(Cl)CO1 < C=NC#CC1(Cl)COC1 < CN=C=C1[C@H]2OC[C@@]12Cl
0.00, 0.01, 0.13, 0.63